Loss of ethane, calculated barrier (electronic energies, gas phase; closed-shell steps only; from a machine-learned potential)

barrier in kJ/mol
C#C/C=C/C(O)CC>>C#C/C=C/C=O.CC  382 ± 1
CCCC(CC)N=C(C)C>>C=C(C)/N=C\CCC.CC  359 ± 3
CCCC(CC)N=C(C)C>>C=C(C)/N=C/CCC.CC  317 ± 3
CC/C(=N\N)C(C)OCF>>CC.CC(C#[N+][NH-])OCF  361 ± 3
CCC(O)COCOC>>CC.COCOCC=O  392 ± 2
C=C(O)[C@@H](N)C(=O)[C@H](O)CC>>C=C(O)C(N)C(=O)C=O.CC  431 ± 3
B/C=C/[C@@H](Cl)[C@@H](C)CC>>B/C=C/C(Cl)=C\C.CC  420 ± 3
C=NC(=N)C(O)(CC)CN>>C=NC(=N)C(=O)CN.CC  402 ± 3
CCC(F)NC(=O)O>>CC.O=C(O)/N=C/F  434 ± 2
C=C(/C(CCC)=N/N)N(C)N>>C=C(N=N)C(=C)N(C)N.CC  307 ± 3
C=C(F)O/C=C(\O)CC>>C=C(F)OC=C=O.CC  416 ± 3
CC[C@@](N)(O)[C@H](C)N>>CC.CC(N)C(=N)O  404 ± 2